Calculated reaction energies (gas phase, electronic energies; products apart; machine-learned potential)

C=CN/N=C(\F)C(C)(O)F
* C=CN/N=C(\F)C(C)=O.F, reaction energy 29 ± 3 kJ/mol  (loss of hydrogen fluoride)
* C=CNN[C@@]1(F)O[C@@]1(C)F, reaction energy 92 ± 3 kJ/mol
* CC(=O)F.F.[C-]#[N+]NC=C, reaction energy 144 ± 3 kJ/mol
* C/C=N/N=C(\F)C(C)(O)F, reaction energy -27 ± 3 kJ/mol  ([1,3] hydrogen shift)
* C=C[N-]/[NH+]=C(\F)C(C)(O)F, reaction energy 125 ± 3 kJ/mol  ([1,2] hydrogen shift)
* C#C.C[C@@](O)(F)[C@@H](F)N=N, reaction energy 197 ± 3 kJ/mol  (loss of acetylene)
* C=CN/N=C(\F)C(=C)F.O, reaction energy 97 ± 3 kJ/mol  (loss of water)
* C.C=CN/N=C(\F)C(=O)F, reaction energy 32 ± 3 kJ/mol  (loss of methane)


C=C/C(=C\C)SNO
* C=C/C(CC)=[S+]/N[O-], reaction energy 101 ± 9 kJ/mol  ([1,5] hydrogen shift)
* CC1CC=C1SNO, reaction energy 34 ± 2 kJ/mol  (ring closure (ring of 4))
* C=CC1=C(C)S1=N.O, reaction energy 80 ± 3 kJ/mol  (loss of water)
* C=C/C(S)=C\C.N=O, reaction energy 99 ± 2 kJ/mol
* C/C=C1/SNOC1C, reaction energy -38 ± 2 kJ/mol


C=C1CCC(N)(F)O1
* C=C1CCC(=N)O1.F, reaction energy 51 ± 2 kJ/mol  (loss of hydrogen fluoride)
* CC(=O)CCC(=N)F, reaction energy -13 ± 2 kJ/mol
* C=C(O)CCC(=N)F, reaction energy 32 ± 2 kJ/mol
* C=C(CC)OC(=N)F, reaction energy 67 ± 2 kJ/mol